[1,2] hydrogen shift, calculated (gas phase, electronic energies; closed-shell steps only; from a machine-learned potential, ±2 kJ/mol)

barrier in kJ/mol
OC1C=C=NC=C1>>OC1=C[CH-][N+]#CC1  186
CP(C)#CC=O>>CP(C)C=C=O  44
CB(N)C(CF)/C(C)=C/S>>CB(N)[C@H](CF)[C@@H](C)[C]S  287
CC#CC1C=NN1>>CC#C[C-]1CN=[NH+]1  185
CC1=NCC=C(N)C1=O>>CC1=C([O-])C(=[NH2+])CC=N1  171
CN(O)C(=O)C#N>>C[NH+]([O-])C(=O)C#N  272
C[C@]12CO[C@H](CN=N1)C2>>C[C@]12CO[C@H](C=[NH+][N-]1)C2  259
CCCO[C@H](SS)[C@@H](C)CO>>CCCOC([SH]=S)C(C)CO  203
CO[C@H]1C(=S)C(C)=C[C@@H]1N>>COC1C(=[NH2+])CC(C)=C1[S-]  222
NCC(N)(CO)NO>>NCC(N)(CO)[NH2+][O-]  212
C=C(N)C1=NCN=C1>>C=C(N)C1=NCN[C]1  333
COC(N)(Cl)NC#CO>>COC(N)(Cl)[NH+]=C=C[O-]  231